Calculated start, saddle point and product (gas phase, no zero-point energy; from a machine-learned potential, ±3 kJ/mol)

C=C(OCS)C(=O)CCF → C=S.CC(=O)C(=O)CCF

Start (Å)
C 0.7 1.2 1.7
C 0.4 0.4 0.7
O 0.9 -0.8 0.4
C 1.7 -1.4 1.4
S 0.8 -2.1 2.8
C -0.5 0.9 -0.4
O -1.0 2.0 -0.4
C -0.8 -0.1 -1.5
C -1.7 0.5 -2.6
F -1.9 -0.5 -3.6
H 0.2 2.2 1.8
H 1.3 0.9 2.5
H 2.2 -2.2 0.9
H 2.5 -0.7 1.8
H 0.5 -1.0 3.4
H 0.2 -0.4 -2.0
H -1.2 -1.0 -1.1
H -2.7 0.7 -2.1
H -1.3 1.4 -3.0

Saddle point (Å), 140 kJ/mol above the start
C 0.6 1.0 1.9
C 0.5 0.4 0.6
O 1.2 -0.6 0.3
C 1.8 -1.5 1.5
S 0.7 -1.8 2.8
C -0.5 0.8 -0.4
O -1.1 1.8 -0.2
C -0.7 -0.1 -1.5
C -1.8 0.4 -2.5
F -2.0 -0.5 -3.5
H -0.1 1.8 2.0
H 1.6 1.2 2.3
H 2.1 -2.4 0.9
H 2.7 -0.9 1.8
H 0.3 0.1 2.6
H 0.2 -0.3 -2.1
H -1.0 -1.1 -1.1
H -2.8 0.5 -2.0
H -1.5 1.3 -2.9

Product (Å), 25 kJ/mol from the start
C 0.8 1.4 1.7
C 0.7 0.7 0.4
O 1.6 -0.0 -0.1
C 1.8 -2.3 2.0
S 0.5 -2.2 3.0
C -0.6 0.8 -0.4
O -1.4 1.6 -0.0
C -0.7 -0.1 -1.6
C -2.0 0.2 -2.3
F -2.1 -0.6 -3.4
H 0.7 2.5 1.5
H 1.8 1.2 2.1
H 1.9 -3.1 1.3
H 2.6 -1.6 2.1
H 0.0 1.1 2.3
H 0.1 0.1 -2.3
H -0.6 -1.1 -1.3
H -2.9 -0.0 -1.7
H -2.1 1.2 -2.7

Bond lengths, start to saddle to product (Å; atoms in order): O3–C4 1.41, 1.62, 3.09; S5–H15 1.34, 1.96, 3.42; C1–H15 2.76, 1.19, 1.09